Partners for FCCS: lowest computed barriers found (gas phase, electronic energies; reactants and products apart; closed-shell steps only; machine-learned potential, ±0.5 kcal/mol)

| partner | products | barrier (kcal/mol) | reaction energy (kcal/mol) |
|---|---|---|---|
| nitrone | CN(O)CSCCF | 14.6 | -18.1 |
| dimethylborane | CB(C)C(S)CF.[H][H] | 28.0 | 0.3 |
| phosphaethene | CPSCCF | 30.0 | -39.4 |
| 2-methoxybutadiene | CO/C(C)=C/CSCCF | 30.9 | -21.0 |
| boron trifluoride | F.FCCSB(F)F | 31.9 | 18.2 |
| hydrazoic acid | N#N.N=[SH]CCF | 34.8 | -23.3 |
| 1-methoxybutadiene | COC/C=C/CSCCF | 54.6 | -13.3 |
| dimethylamine | CN(C)CCS.F | 57.5 | -8.8 |
| trimethylamine | CNC.CSCCF | 66.4 | -2.4 |
| methanol | CSCCF.O | 68.7 | -13.1 |